Isomers by computed energy, kcal/mol (gas phase, no zero-point energy; best shapes found; ±0.6 kcal/mol)

| isomer | energy |
|---|---|
| C[C@H]1C[C@H](N=C=O)C1 | 0 |
| C[C@]12C[C@H](C1)NC2=O | 1 |
| C[C@]12C[C@H](C1)N=C2O | 16 |
| CC1=C(O)N2CC2C1 | 20 |

| isomer | energy |
|---|---|
| CC1(C)CC(CBr)SCO1 | 0 |
| COC(C)(C)CC(=S)CBr | 19 |
| COC(C)(C)/C=C(/S)CBr | 22 |

| isomer | energy |
|---|---|
| ClC12CNCC1=NCN2 | 0 |
| C/N=C(\Cl)CNCC#N | 1 |
| ClC12CNC=C1NCN2 | 5 |
| C=NC1(Cl)CNCC1=N | 7 |
| C=NC(Cl)CNCC#N | 8 |
| C=NC1(Cl)CNC=C1N | 8 |
| C=N[C@@]1(Cl)CN2C[C@@]21N | 35 |

| isomer | energy |
|---|---|
| CC#CP(C=C=O)/C=C(/C)O | 0 |
| C/C=C1/C(=C=O)P1/C=C(/C)O | 2 |
| CC#CP1C(=C=O)[C@@H]1[C@@H](C)O | 11 |
| C=C=C1/C(=C/O)P1/C=C(/C)O | 27 |
| CC#CP(C#CO)/C=C(/C)O | 28 |
| C=C=C1[C@@H]([C@H](C)O)P1C#CO | 46 |

| isomer | energy |
|---|---|
| NC(=O)CNCCl | 0 |
| N/C(O)=C\NCCl | 22 |
| NC(O)/C=N/CCl | 25 |
| N[C@@H]1O[C@H]1NCCl | 37 |

| isomer | energy |
|---|---|
| C=C/C(C)=C\C(=O)F | 0 |
| CC1=CCC(=O)C1F | 3 |
| CC1=CC(O)(F)C=C1 | 10 |
| CC1=COC(F)=CC1 | 13 |
| CC1=CC=C(F)C1O | 18 |
| CC1=CC[C@@]2(F)O[C@@H]12 | 23 |

| isomer | energy |
|---|---|
| CC1=NCCC(C)(O)C1 | 0 |
| C=C1CC(C)(O)CCN1 | 6 |
| CC/N=C(/C)CC(C)=O | 11 |

| isomer | energy |
|---|---|
| C=COCNCO | 0 |
| C=COCCNO | 35 |
| C=COCC[NH2+][O-] | 52 |

| isomer | energy |
|---|---|
| CC1NC(=O)O/C1=N/C[SiH3] | 0 |
| C=C/C(=N\C[SiH3])OC(N)=O | 14 |
| C=N/C(=C\C[SiH3])OC(N)=O | 15 |
| C/C=C(\N=C\[SiH3])OC(N)=O | 16 |
| CC1OC(=N)O/C1=N/C[SiH3] | 21 |
| C/C=C(\N=C/[SiH3])OC(N)=O | 22 |
| NC(=O)OCC=C=NC[SiH3] | 25 |
| C=C/C(=N\C[SiH3])OC(=N)O | 30 |

| isomer | energy |
|---|---|
| CNC(C)C(C(N)=S)=C(C)C | 0 |
| C=C(C)[C@@H](C(N)=S)[C@@H](C)NC | 3 |
| CNC(C)C1=C(N)SC1(C)C | 13 |
| CNC(C)C(=C=N)C(C)(C)S | 26 |
| CNC(C)C(=C=[NH2+])C(C)(C)[S-] | 67 |